Calculated reaction path (gas phase, no zero-point energy; ±3 kJ/mol)

C/N=C(/CCN)C(C)OC → C=C(NC)C(C)OC.C=N

26
reactant, positions in Å
C 0.02 2.42 0.64
N 0.22 1.09 1.19
C -0.03 0.03 0.53
C 0.24 -1.29 1.20
C 1.39 -2.06 0.55
N 2.68 -1.40 0.58
C -0.55 -0.06 -0.91
C 0.52 0.27 -1.94
O -1.66 0.78 -1.17
C -2.77 0.48 -0.36
H -0.30 2.47 -0.40
H -0.74 2.92 1.26
H 0.94 2.98 0.78
H -0.67 -1.90 1.16
H 0.48 -1.09 2.25
H 1.50 -3.03 1.05
H 1.15 -2.29 -0.49
H 2.60 -0.45 0.22
H 2.99 -1.29 1.54
H -0.87 -1.10 -1.06
H 0.89 1.29 -1.80
H 1.36 -0.41 -1.85
H 0.10 0.18 -2.94
H -3.05 -0.58 -0.46
H -2.57 0.68 0.70
H -3.59 1.10 -0.70

26
transition state, 181 kJ/mol above the reactant
C 0.64 2.13 0.32
N 0.54 0.81 0.93
C -0.13 -0.21 0.39
C 0.07 -1.46 1.00
C 1.97 -1.69 0.68
N 2.65 -0.63 1.16
C -0.83 -0.15 -0.96
C 0.10 0.13 -2.12
O -1.86 0.83 -0.98
C -2.94 0.50 -0.14
H -0.27 2.37 -0.23
H 0.78 2.86 1.11
H 1.50 2.18 -0.35
H -0.46 -2.31 0.59
H 0.17 -1.47 2.08
H 2.03 -2.65 1.19
H 1.96 -1.79 -0.40
H 1.53 0.40 1.25
H 2.83 -0.79 2.15
H -1.29 -1.14 -1.10
H 0.47 1.15 -2.08
H 0.95 -0.56 -2.10
H -0.44 -0.00 -3.05
H -3.37 -0.47 -0.42
H -2.63 0.45 0.91
H -3.69 1.28 -0.26

26
product, 79 kJ/mol relative to the reactant
C 0.79 1.66 -0.05
N 0.21 0.59 0.74
C -0.41 -0.51 0.17
C -0.37 -1.73 0.73
C 3.17 -0.94 1.30
N 2.72 -0.30 2.30
C -1.23 -0.30 -1.09
C -0.41 -0.28 -2.37
O -2.00 0.89 -1.07
C -2.96 0.89 -0.03
H 0.03 2.12 -0.68
H 1.16 2.42 0.64
H 1.62 1.33 -0.68
H -0.98 -2.53 0.33
H 0.23 -1.93 1.60
H 4.17 -1.36 1.25
H 2.52 -1.09 0.44
H 0.79 0.33 1.52
H 3.42 -0.23 3.03
H -1.92 -1.16 -1.15
H 0.25 0.58 -2.40
H 0.19 -1.19 -2.44
H -1.08 -0.23 -3.23
H -3.64 0.03 -0.13
H -2.48 0.85 0.95
H -3.53 1.81 -0.13

Bond lengths, start to saddle to product (Å; atoms in order): C4–C5 1.53, 1.94, 3.67; N6–H18 1.01, 1.53, 2.17; N2–H18 3.00, 1.12, 1.01


CP1CCO[C@H]2C[C@]21C → C=C1OCCP(C)C1C

22
reactant, positions in Å
C 1.65 -1.05 -1.45
P 0.80 0.52 -1.01
C 1.63 0.80 0.63
C 0.69 1.39 1.66
O -0.31 0.47 2.05
C -1.18 0.04 1.06
C -1.80 0.97 0.05
C -0.82 -0.11 -0.40
C -1.41 -1.28 -1.14
H 1.57 -1.80 -0.67
H 1.26 -1.45 -2.38
H 2.71 -0.82 -1.61
H 2.48 1.47 0.47
H 2.02 -0.14 1.02
H 1.23 1.63 2.58
H 0.24 2.32 1.30
H -1.82 -0.73 1.47
H -2.84 0.84 -0.19
H -1.45 1.99 0.02
H -2.41 -1.50 -0.76
H -0.81 -2.18 -1.02
H -1.49 -1.07 -2.21

22
transition state, 257 kJ/mol above the reactant
C 2.04 -1.56 -0.85
P 1.29 0.12 -0.82
C 1.75 0.72 0.85
C 0.61 1.55 1.41
O -0.51 0.72 1.70
C -1.22 0.30 0.57
C -2.58 0.73 0.55
C -0.45 -0.17 -0.59
C -1.28 -0.58 -1.77
H 1.80 -2.13 0.04
H 1.69 -2.09 -1.73
H 3.12 -1.45 -0.94
H 2.65 1.33 0.78
H 1.95 -0.11 1.53
H 0.88 2.00 2.36
H 0.31 2.35 0.72
H -1.33 -0.85 0.67
H -3.03 0.98 1.50
H -3.23 0.47 -0.28
H -2.12 -1.21 -1.46
H -0.69 -1.13 -2.51
H -1.71 0.30 -2.26

22
product, -57 kJ/mol relative to the reactant
C 2.00 -1.31 -1.10
P 1.04 0.23 -0.79
C 1.61 0.63 0.91
C 0.58 1.50 1.61
O -0.68 0.84 1.76
C -1.30 0.52 0.58
C -2.48 1.08 0.31
C -0.59 -0.49 -0.27
C -1.39 -0.96 -1.48
H 1.91 -2.01 -0.27
H 1.64 -1.78 -2.01
H 3.05 -1.05 -1.24
H 2.56 1.16 0.87
H 1.76 -0.29 1.49
H 0.89 1.74 2.62
H 0.43 2.43 1.06
H -0.37 -1.34 0.38
H -2.91 1.80 0.99
H -3.04 0.81 -0.58
H -2.34 -1.40 -1.17
H -0.83 -1.72 -2.03
H -1.59 -0.13 -2.16

Changing bonds at start, saddle and product (Å; atoms numbered as listed): C6–H17 1.08, 1.16, 2.10; C7–C8 1.52, 2.58, 2.53; C8–H17 2.21, 1.68, 1.10